Loss of hydrogen chloride, calculated (electronic energies, gas phase; products apart; closed-shell steps only; machine-learned potential)

(reaction energy; kJ/mol)
CC[C@@H](C)[C@H](Cl)C(C)(C)Cl → CC/C(C)=C\C(C)(C)Cl.Cl: 71 ± 3
CC(Cl)OC(F)(F)F → C=COC(F)(F)F.Cl: 85 ± 2
OCCC(Cl)CO → Cl.OC/C=C/CO: 89 ± 2
CC(C)C(C)Cl → CC=C(C)C.Cl: 77 ± 2
CC(Cl)c1ccc(F)cc1 → C=Cc1ccc(F)cc1.Cl: 75 ± 3
C#CCCC(Cl)C(F)(F)F → C#CC/C=C/C(F)(F)F.Cl: 75 ± 3
CP(C)C(Cl)CC(=O)O → CP(C)/C=C\C(=O)O.Cl: 76 ± 3
C[Si](C)(C)CC(S)Cl → C[Si](C)(C)CC=S.Cl: 52 ± 2
COCC(Cl)CC(C)=O → CO/C=C/CC(C)=O.Cl: 65 ± 3
CC(=O)CC(Cl)Br → CC(=O)/C=C/Br.Cl: 66 ± 2
FC(F)C(Cl)CCc1ccccc1 → Cl.FC(F)=CCCc1ccccc1: 94 ± 4
CC(=O)CC(Cl)CC(C)=O → CC(=O)/C=C/CC(C)=O.Cl: 77 ± 3
CCC(C)(Cl)C#CCN → C=C(C#CCN)CC.Cl: 71 ± 3
C=C=C1OC(Cl)CP1 → C=C=C1OC=CP1.Cl: 76 ± 2
COC(=O)C(Cl)CC=O → COC(=O)/C=C/C=O.Cl: 60 ± 3